Easiest computed reactions found for Brc1ccco1, by partner (electronic energies, gas phase; relative to separate molecules; ±3 kJ/mol)

1-methoxybutadiene: CO/C=C/[C@H]1C[C@@]2(Br)C=C[C@@H]1O2, barrier 111 kJ/mol, ΔE -57 kJ/mol
1,3-butadiene: C=C[C@H]1C[C@@]2(Br)C=C[C@@H]1O2, barrier 94 kJ/mol, ΔE -58 kJ/mol
hydroxyborane: OBC1CC=C(Br)O1, barrier 113 kJ/mol, ΔE -61 kJ/mol
pyrrole: Br[C@]12OC=C[C@H]1[C@@H]1C=C[C@H]2N1, barrier 129 kJ/mol, ΔE 17 kJ/mol
borane: BC1CC=C(Br)O1, barrier 0 kJ/mol, ΔE -65 kJ/mol
2-methoxybutadiene: C=C(OC)[C@H]1C[C@@]2(Br)C=C[C@@H]1O2, barrier 88 kJ/mol, ΔE -63 kJ/mol